Computed reactions, easiest found (electronic energies, gas phase; relative to separate molecules; closed-shell steps only; ±0.9 kcal/mol)

**C=C=C(Cl)NC.CCC1COP1**
- C=C1C[C@H](CC)PO[C@@]1(Cl)NC: Ea = 59.8 kcal/mol   energy change -63.4 kcal/mol